Calculated start, saddle point and product (gas phase, electronic energies; from a machine-learned potential, ±3 kJ/mol)

[N-]=[N+]=NC(=O)CCCN → NCCCc1nnno1 (ring closure (ring of 5))

17
reactant, positions in Å
C -0.010 0.206 0.518
C -0.425 0.215 -0.941
C 1.211 1.034 0.783
O 1.910 1.548 -0.054
N 1.469 1.140 2.186
N 2.499 1.809 2.417
N 3.409 2.398 2.712
C -1.560 -0.761 -1.209
N -1.117 -2.130 -0.943
H -0.810 0.568 1.167
H 0.201 -0.815 0.846
H 0.433 -0.043 -1.563
H -0.727 1.220 -1.237
H -1.924 -0.614 -2.231
H -2.394 -0.547 -0.538
H -1.888 -2.777 -1.019
H -0.432 -2.411 -1.634

17
transition state, 76 kJ/mol above the reactant
C 0.004 -0.006 0.670
C -0.375 0.300 -0.773
C 1.125 0.854 1.164
O 2.147 1.072 0.482
N 0.997 1.388 2.412
N 2.146 2.062 2.556
N 3.013 2.152 1.781
C -1.452 -0.647 -1.278
N -0.962 -2.025 -1.257
H -0.842 0.125 1.341
H 0.329 -1.044 0.743
H 0.512 0.218 -1.403
H -0.729 1.329 -0.857
H -1.778 -0.316 -2.269
H -2.320 -0.593 -0.619
H -1.709 -2.672 -1.461
H -0.259 -2.155 -1.974

17
product, 53 kJ/mol relative to the reactant
C -0.019 -0.095 0.743
C -0.433 0.355 -0.659
C 1.023 0.782 1.320
O 2.230 0.815 0.768
N 0.916 1.583 2.336
N 2.160 2.171 2.434
N 2.945 1.762 1.558
C -1.437 -0.605 -1.277
N -0.835 -1.925 -1.445
H -0.871 -0.073 1.419
H 0.353 -1.116 0.694
H 0.452 0.416 -1.297
H -0.866 1.355 -0.613
H -1.811 -0.172 -2.210
H -2.292 -0.709 -0.607
H -1.529 -2.601 -1.731
H -0.138 -1.899 -2.177

Changing bonds at start, saddle and product (Å; atoms numbered as listed): O4–N7 3.26, 1.90, 1.43


CNC1(N=O)OCS1 → C=S.CNC(=O)N=O (retro-[2+2] cycloaddition)

14
reactant, positions in Å
C -0.145 -0.947 -1.792
N -0.696 0.224 -1.133
C -0.209 0.550 0.118
N -0.769 1.922 0.427
O -1.194 2.017 1.544
O -0.449 -0.423 1.082
C 0.799 -0.376 1.778
S 1.627 0.675 0.541
H 0.924 -0.845 -1.994
H -0.300 -1.815 -1.158
H -0.676 -1.103 -2.725
H -0.780 1.041 -1.720
H 0.694 0.106 2.747
H 1.230 -1.370 1.866

14
transition state, 72 kJ/mol above the reactant
C -0.845 -1.297 -1.716
N -0.745 0.045 -1.165
C -0.188 0.295 -0.003
N -0.241 1.747 0.338
O -0.821 1.845 1.425
O 0.251 -0.602 0.751
C 1.446 0.266 1.795
S 2.215 1.353 0.761
H 0.115 -1.794 -1.613
H -1.602 -1.873 -1.190
H -1.108 -1.220 -2.765
H -1.099 0.841 -1.669
H 0.702 0.658 2.486
H 1.977 -0.610 2.143

14
product, -26 kJ/mol relative to the reactant
C -0.634 -1.039 -1.906
N -0.876 0.214 -1.225
C -0.932 0.278 0.108
N -1.032 1.752 0.497
O -1.069 1.886 1.687
O -0.936 -0.626 0.903
C 1.982 -0.018 1.964
S 2.367 0.793 0.623
H 0.417 -1.321 -1.843
H -1.230 -1.813 -1.433
H -0.923 -0.944 -2.948
H -0.774 1.089 -1.711
H 0.975 -0.390 2.128
H 2.722 -0.207 2.734

Changing bonds at start, saddle and product (Å; atoms numbered as listed): C3–S8 1.89, 2.74, 3.38; O6–C7 1.43, 1.81, 3.16